Loss of methanol, calculated barrier and reaction energy (gas phase, electronic energies; products apart; closed-shell steps only; ±0.5 kcal/mol)

barrier, reaction energy in kcal/mol
COC(S)OC>>CO.COC=S  37.6  5.5
CO[C@@H](O)[C@H](N)C(C)C>>CC(C)C(N)C=O.CO  48.0  17.1
BC[C@@H](OC)[C@@](C)(Cl)C(=O)F>>B/C=C/C(C)(Cl)C(=O)F.CO  49.4  15.2
COC1NCCO1>>C1=NCCO1.CO  49.6  10.8
CON(C)C1(C)CO1>>C=NC1(C)CO1.CO  59.7  -18.0
C=C(C)C(O)(CCCO)OC>>C=C(C)/C(O)=C/CCO.CO  66.1  14.7